Hydrogen shift, calculated (gas phase, no zero-point energy; closed-shell steps only; ±0.6 kcal/mol)

(barrier, reaction energy; kcal/mol)
C=C1N=C(F)CC(C)N1 → C=C1[N-]C(F)CC(C)=[NH+]1: 74.1, 34.0
C=CC1CNCCC1=S → C=C[C@@H]1C=[NH+]CC[C@@H]1[S-]: 57.6, 38.5
C=C1N=C(F)CC(C)N1 → C=C1[N-]C(F)=CC(C)[NH2+]1: 59.2, 38.5
NC1=C(Br)N(N)CC1 → NC1C[CH-][N+](N)=C1Br: 66.0, 31.1
C=C1NC[C@@H](C)C[C@@H]1C → C=C1[NH2+]C[C-](C)CC1C: 81.2, 77.4
CC1=COCC1CS → CC1=C[OH+]C[C-]1CS: 82.5, 73.7
N=CN1NCB1O → N=C[NH+]1NC=[B-]1O: 90.3, 54.5
OC1=C[SiH2]C2=C(F)NCNC12 → OC1=C[SiH2]C2=C(F)[N-]C[NH2+]C12: 56.8, 28.4
NCC1=C=CCCN1 → NCC1=[C-]C=CC[NH2+]1: 58.8, 24.4
FC1BCOC1 → FC1=[BH-]C[OH+]C1: 53.6, 45.5